Calculated reactions, lowest barriers found (gas phase, no zero-point energy; reactants and products apart; closed-shell steps only; machine-learned potential)

{"reactant": "C[C@@]1(O[C@H](O)S)CC[C@@H]1[SiH3]", "reactions_kcal_mol": [{"product": "C[C@@]1(OC=O)CC[C@@H]1[SiH3].S", "barrier": 34.6, "reaction_energy": -4.8, "error": 0.7, "type": "loss of hydrogen sulfide"}, {"product": "C[C@@]1(O)CC[C@@H]1[SiH3].OC=S", "barrier": 40.2, "reaction_energy": 5.8, "error": 0.7}, {"product": "C[C@@]1(O)CC[C@@H]1[SiH3].O=CS", "barrier": 42.4, "reaction_energy": 4.8, "error": 0.7}, {"product": "CC1=CCC1.OC(S)O[SiH3]", "barrier": 42.9, "reaction_energy": -0.2, "error": 0.7}]}

* * *

{"reactant": "CCC1=CC/C(=N\\CO)C1", "reactions_kcal_mol": [{"product": "C=O.CCC1=CCC(=N)C1", "barrier": 44.5, "reaction_energy": 17.6, "error": 0.7, "type": "loss of formaldehyde"}, {"product": "C=NC1=CC=C(CC)C1.O", "barrier": 63.6, "reaction_energy": 14.0, "error": 0.7, "type": "loss of water"}]}

* * *

{"reactant": "CCC(C)(N)C1=CC1", "reactions_kcal_mol": [{"product": "C=C.CC(N)=C1CC1", "barrier": 52.1, "reaction_energy": 9.0, "error": 0.6, "type": "loss of ethylene"}, {"product": "C=C(CC)C1=CC1.N", "barrier": 71.8, "reaction_energy": 13.4, "error": 0.6, "type": "loss of ammonia"}, {"product": "CCC1(C)NC12CC2", "barrier": 74.7, "reaction_energy": -7.2, "error": 0.6}, {"product": "C1=CC1.CCC(C)=N", "barrier": 83.9, "reaction_energy": 20.7, "error": 0.6}, {"product": "CC.CC(=N)C1=CC1", "barrier": 102.9, "reaction_energy": 15.9, "error": 0.6, "type": "loss of ethane"}]}

* * *

{"reactant": "CCC1=C(O)OCCC1C", "reactions_kcal_mol": [{"product": "C/C=C(/CC)C(=O)O.C=C", "barrier": 46.0, "reaction_energy": 12.9, "error": 0.4, "type": "retro-[4+2] cycloaddition"}, {"product": "CCC(=C=O)C(C)CCO", "barrier": 47.9, "reaction_energy": 14.7, "error": 0.4}, {"product": "CC[C@@H]1C(=O)OCC[C@H]1C", "barrier": 57.4, "reaction_energy": -17.0, "error": 0.4, "type": "[1,3] hydrogen shift"}, {"product": "C.C=C1C(=O)OCCC1C", "barrier": 61.5, "reaction_energy": 2.4, "error": 0.4, "type": "loss of methane"}]}

* * *

{"reactant": "CC1=C=NC(=O)C(=S)O1", "reactions_kcal_mol": [{"product": "C/C(C#N)=[O+]/C([S-])=C=O", "barrier": 19.1, "reaction_energy": -0.5, "error": 2.1, "type": "ring opening"}, {"product": "CC#CN=C=O.O=C=S", "barrier": 21.5, "reaction_energy": -48.9, "error": 0.7, "type": "retro-[4+2] cycloaddition"}, {"product": "CC1=C(N=C=O)C(=S)O1", "barrier": 49.2, "reaction_energy": -39.1, "error": 0.6, "type": "[1,3] shift of a group"}]}

* * *

{"reactant": "CNC(=S)C(Cl)CS", "reactions_kcal_mol": [{"product": "CN[C@@]1(S)SC[C@@H]1Cl", "barrier": 37.1, "reaction_energy": 17.2, "error": 0.6}, {"product": "CN[C@@]1(S)SC[C@H]1Cl", "barrier": 39.5, "reaction_energy": 19.4, "error": 0.6}, {"product": "C/N=C(/S)C(Cl)CS", "barrier": 42.4, "reaction_energy": 17.9, "error": 0.6, "type": "[1,3] hydrogen shift"}, {"product": "CN/C(S)=C(\\Cl)CS", "barrier": 56.1, "reaction_energy": 20.6, "error": 0.6, "type": "[1,3] hydrogen shift"}, {"product": "CNC(=S)/C=C/S.Cl", "barrier": 64.3, "reaction_energy": 18.5, "error": 0.6, "type": "loss of hydrogen chloride"}, {"product": "CN[C@@H]1SSC[C@H]1Cl", "barrier": 67.6, "reaction_energy": 3.4, "error": 2.1}, {"product": "CN=C=S.SCCCl", "barrier": 93.2, "reaction_energy": 18.9, "error": 0.6}]}

* * *

{"reactant": "C#CCC(C)COCC", "reactions_kcal_mol": [{"product": "C/C=C\\OCC.C=C=C", "barrier": 60.8, "reaction_energy": 22.9, "error": 0.4}, {"product": "C=C=C.C=CCOCC", "barrier": 62.4, "reaction_energy": 27.8, "error": 0.4}, {"product": "C#CCC(C)CO.C=C", "barrier": 72.7, "reaction_energy": 19.4, "error": 0.4, "type": "loss of ethylene"}, {"product": "C#CCC(=C)C.CCO", "barrier": 74.7, "reaction_energy": 16.3, "error": 0.4, "type": "loss of ethanol"}, {"product": "C#CCC(C)C.CC=O", "barrier": 89.8, "reaction_energy": 4.0, "error": 2.0, "type": "loss of acetaldehyde"}]}

* * *

{"reactant": "C1=CC2SC=C12.FC1=C(Cl)ON1Cl", "reactions_kcal_mol": [{"product": "F[C@@]12[C@H]3S[C@@H]4C3=C[C@@H]4[C@]1(Cl)ON2Cl", "barrier": 16.8, "reaction_energy": -35.4, "error": 1.0, "type": "[4+2] cycloaddition"}]}

* * *

{"reactant": "CC1=NC(=O)P(#[N+][S-])S1.COP1=[O+]OC(=O)C=1[S-]", "reactions_kcal_mol": [{"product": "COP1OOc2osn(-p3sc(C)nc3=O)sc21", "barrier": -2.0, "reaction_energy": -21.6, "error": 2.4, "type": "[4+2] cycloaddition"}]}

* * *

{"reactant": "C=CCO[C@@](C)(O)[C@H](C)F", "reactions_kcal_mol": [{"product": "C=CCO.CC(=O)C(C)F", "barrier": 44.9, "reaction_energy": 11.2, "error": 0.7}, {"product": "C[C@@H]1CO[C@](C)([C@H](C)F)O1", "barrier": 55.2, "reaction_energy": -13.9, "error": 0.7}, {"product": "C=CCOC(=C)C(C)F.O", "barrier": 68.0, "reaction_energy": 18.6, "error": 0.7, "type": "loss of water"}, {"product": "CC(F)C1(C)OCCCO1", "barrier": 70.2, "reaction_energy": -10.2, "error": 0.7}, {"product": "C=CCO/C(C)=C(/C)F.O", "barrier": 73.5, "reaction_energy": 22.6, "error": 0.7, "type": "loss of water"}]}

* * *

{"reactant": "C=C=NC#CCl.FC1(CS)NO1", "reactions_kcal_mol": [{"product": "FC1(CS)NC/C(=N/C#CCl)O1", "barrier": 37.1, "reaction_energy": -94.3, "error": 2.3}, {"product": "C=C=NC1=C(Cl)N1C(O)(F)CS", "barrier": 49.1, "reaction_energy": -39.1, "error": 0.9}, {"product": "C=[C-]/[N+](C#CCl)=N\\C(O)(F)CS", "barrier": 50.2, "reaction_energy": -2.2, "error": 0.9}]}

* * *

{"reactant": "C=CC(N)(N)/C=C(/C)C(=C)C", "reactions_kcal_mol": [{"product": "C=CC(=N)/C=C(/C)C(=C)C.N", "barrier": 58.2, "reaction_energy": 6.8, "error": 0.8, "type": "loss of ammonia"}, {"product": "C=C.C=C(C)/C(C)=C\\C(=N)N", "barrier": 73.7, "reaction_energy": 5.6, "error": 0.8, "type": "loss of ethylene"}, {"product": "C=CC(N)(N)CC(=C)C(=C)C", "barrier": 76.6, "reaction_energy": -2.4, "error": 0.8, "type": "[1,3] hydrogen shift"}]}